Ring closure (ring of 4), calculated barrier and reaction energy (electronic energies, gas phase; closed-shell steps only; ±0.6 kcal/mol)

barrier, reaction energy in kcal/mol
C=C=C(N)C(=C=CO)C=O>>C=C1C(N)=C(C=O)/C1=C/O  19.1  -30.2
C=C(C)/N=C\C#N>>CC1=NC(C#N)C1  37.5  -0.7
C=CC=C=C(SC)C(C)C>>CS/C(=C1/C=CC1)C(C)C  41.0  0.0
C=N/C(=C\Br)C(C)C>>CC(C)C1=NCC1Br  44.5  -1.8
C=C(CN)/C(Cl)=C\O>>NCC1=C(Cl)C(O)C1  59.5  13.8
O=C=C1OCCC=C1F>>O=C1C2=C(F)C1CCO2  61.6  53.1